Lowest calculated barriers found (gas phase, no zero-point energy; reactants and products apart; closed-shell steps only)

**C/C=C/C=S.CCO/N=C/Br**

| product | barrier (kcal/mol) | reaction energy (kcal/mol) | kind |
|---|---|---|---|
| CCON1SC=C[C@@H](C)[C@@H]1Br | 14.5 ± 0.8 | -24.1 ± 0.8 | [4+2] cycloaddition |
| C=C[C@@H](C=S)[C@H](Br)NOCC | 35.3 ± 0.8 | -8.2 ± 0.8 | addition |

**C=NC(=O)N=N**

| product | barrier (kcal/mol) | reaction energy (kcal/mol) | kind |
|---|---|---|---|
| CN=C=O.N#N | 10.5 ± 0.5 | -71.3 ± 0.4 | loss of nitrogen |
| [O-]C1=NC[NH+]=N1 | 12.3 ± 0.4 | 2.9 ± 0.4 | ring closure (ring of 5) |
| C=N[C]O.N#N | 21.6 ± 0.5 | -15.5 ± 0.4 | loss of nitrogen |
| C=NC=O.N#N | 59.4 ± 0.5 | -51.3 ± 0.4 | loss of nitrogen |

**CPC(C)(C)C#C[SiH3]**

| product | barrier (kcal/mol) | reaction energy (kcal/mol) | kind |
|---|---|---|---|
| C=P.CC(C)=C=C[SiH3] | 47.1 ± 0.6 | 35.1 ± 0.6 |  |
| CPC([SiH3])=C=C(C)C | 59.4 ± 2.1 | 1.4 ± 0.6 | [1,3] shift of a group |
| CP1/C(=C/[SiH3])C1(C)C | 73.8 ± 2.1 | 0.6 ± 0.6 |  |
| CPC1(C)C(C)=C1[SiH3] | 90.9 ± 0.6 | 19.2 ± 0.6 |  |

**CB(C)C#CNC(C)Br**

| product | barrier (kcal/mol) | reaction energy (kcal/mol) | kind |
|---|---|---|---|
| Br.C/C=N/C#CB(C)C | 32.6 ± 0.6 | 17.9 ± 0.7 | loss of hydrogen bromide |
| C=CBr.CB(C)C=C=N | 53.6 ± 0.6 | 14.7 ± 0.6 |  |
| CB(C)[C@@H]1[C]N[C@@H](Br)C1 | 60.5 ± 0.6 | 12.3 ± 0.6 |  |
| CB(C)C=C=NC(C)Br | 72.6 ± 0.6 | -9.9 ± 0.6 |  |
| Br.C=CNC#CB(C)C | 83.7 ± 0.6 | 20.8 ± 0.7 | loss of hydrogen bromide |
| C.CB(C)C#C/N=C/Br | 105.8 ± 0.7 | 23.7 ± 0.6 | loss of methane |
| C.CB(C)C#C/N=C\Br | 108.0 ± 0.7 | 20.1 ± 0.6 | loss of methane |

**C=NN(C)C#CC1=CC1**

| product | barrier (kcal/mol) | reaction energy (kcal/mol) | kind |
|---|---|---|---|
| C#N.CN=C=CC1=CC1 | 31.1 ± 0.6 | -25.7 ± 0.6 | loss of hydrogen cyanide |

**CC[SiH](CO)C(C)C**

| product | barrier (kcal/mol) | reaction energy (kcal/mol) | kind |
|---|---|---|---|
| CC[Si]1(C(C)C)CO1.[H][H] | 60.2 ± 0.6 | 17.4 ± 0.6 | loss of hydrogen |
| CC[Si](C)(O)C(C)C | 60.8 ± 0.6 | -52.6 ± 0.6 |  |
| CC[SiH](O)CC(C)C | 67.1 ± 0.6 | -43.0 ± 0.6 |  |
| CCC[SiH](O)C(C)C | 67.3 ± 0.6 | -41.5 ± 0.6 |  |
| C=[Si](CC)C(C)C.O | 73.0 ± 0.6 | 23.8 ± 0.6 | loss of water |
| C=C.CC(C)[SiH2]CO | 89.9 ± 0.6 | 33.5 ± 0.6 | loss of ethylene |

**NCCC=C=C1CC1N**

| product | barrier (kcal/mol) | reaction energy (kcal/mol) | kind |
|---|---|---|---|
| C=C(C=N)/C=C/CCN | 30.4 ± 2.1 | -37.4 ± 0.6 |  |
| C=C/C=C1/CC1N.C=N | 53.2 ± 0.6 | 9.7 ± 0.6 |  |
| NC/C=C/C#CCCN | 54.2 ± 0.7 | -18.9 ± 0.6 |  |

**C=C(O)S[Si]1(C)CC1=N**

| product | barrier (kcal/mol) | reaction energy (kcal/mol) | kind |
|---|---|---|---|
| C=C(O)/[S+]=[Si-]\C.C=C=N | 25.2 ± 0.6 | 29.3 ± 0.6 | retro-[2+1] cycloaddition |
| C[Si@@]12C[C@]1(N)CC(=O)S2 | 42.7 ± 0.7 | -36.1 ± 0.6 |  |
| CC(=O)S[Si]1(C)CC1=N | 51.0 ± 0.6 | -20.8 ± 0.6 | [1,3] hydrogen shift |